Addition, calculated (electronic energies, gas phase; relative to separate molecules; closed-shell steps only; machine-learned potential)

reaction energy, barrier in kcal/mol
- C1=CCC1.O=CO → O=COC1CCC1: -22.2 ± 0.3, 32.9 ± 0.3
- CC(=O)O.CSC1=CCC1 → CSC1(OC(C)=O)CCC1: -16.5 ± 0.7, 27.7 ± 0.7
- C=CC1=CCC1.c1c[nH]cn1 → C=CC1(C2C=NC=N2)CCC1: -7.5 ± 0.8, 44.4 ± 0.8
- Cl.[SiH3]C1=CCC1 → [SiH3]C1(Cl)CCC1: -21.1 ± 0.4, 33.3 ± 0.4
- NC(=O)C1=CCC1.P → NC(O)(P)C1=CCC1: 4.9 ± 0.6, 47.0 ± 0.6
- BO.CC(C)C1=CCC1 → CC(C)C1(BO)CCC1: -31.6 ± 0.6, 13.3 ± 0.6
- C1=CCC=C1.FC(F)C1=CCC1 → FC(F)(C1=CCC1)C1C=CCC1: -24.1 ± 0.8, 57.1 ± 0.8
- CC(C)(C)C1=CCC1.P → CC(C)(C)[C@H]1CC[C@@H]1P: -26.4 ± 0.6, 45.5 ± 0.6
- Cl.O=C(O)C1=CCC1 → OC(O)(Cl)C1=CCC1: 7.7 ± 0.6, 23.4 ± 0.6
- C=C/C=C/OC.O=CC1=CCC1 → CO/C=C/[C@H](C)[C@@H]1CC=C1C=O: -22.6 ± 0.5, 37.3 ± 0.5